Lowest calculated barriers found (electronic energies, gas phase; relative to the pair in contact; products in contact; ±0.5 kcal/mol)

product, reaction energy, barrier (kcal/mol)

# C=C[O-].CCC1=CC(=O)OC1=O
C=COC1(CC)C=C([O-])OC1=O	-4.2	5.5
C=CO.O=C1OC([O-])=CC12CC2	8.3	34.7